[1,4] shift of a group: 7 computed examples (electronic energies, gas phase; closed-shell steps only; ±0.6 kcal/mol)

reaction energy in kcal/mol
CC1=C(NO)CCON1C>>C/C(=[N+](\C)[O-])C1(NO)CC1  +12.0
CC/C(S)=C\CBr>>[CH2-]/C=C(\CC)[SH+]Br  +24.4
C=C(OC)C(N)=C=C(C)C>>C=C([O-])C(=[NH2+])C(C)=C(C)C  -13.9
CC1CN1/C(F)=C(\N)Cl>>CC1C[NH2+][C-](Cl)C(F)=N1  +9.3
C[BH-](C)C([SiH3])[N+]#N>>CBC([SiH3])/N=N\C  +7.3
CNC1(F)[BH2-][NH2+]C1>>C[NH+]1CC1(F)[BH2-]N  +30.5
CC1CN1/C(F)=C(\N)Cl>>CC1CN=C(F)[C-](Cl)[NH2+]1  +9.3